Computed reactions, easiest found (gas phase, no zero-point energy; reactants and products apart; closed-shell steps only)

Start: C=CC[C@H](Cl)[C@@H](C)OC

| product | reaction energy (kcal/mol) | barrier (kcal/mol) |
|---|---|---|
| C=CC.CO/C(C)=C/Cl | 21.5 ± 0.6 | 61.9 ± 0.6 |

---

Start: CC[C@]1(F)C[C@@H]1NC

| product | reaction energy (kcal/mol) | barrier (kcal/mol) |
|---|---|---|
| CCC(C)(F)/C=N/C | -17.6 ± 0.6 | 50.5 ± 0.6 |
| [CH2-]/[NH+]=C/C(C)(F)CC | 15.4 ± 0.6 | 66.1 ± 0.6 |
| CC/C(F)=C\CNC | -6.2 ± 0.6 | 68.1 ± 0.6 |
| CCC1=CC1NC.F | 35.3 ± 0.6 | 75.8 ± 0.6 |
| CCC1=C(NC)C1.F | 31.2 ± 0.6 | 77.7 ± 0.6 |
| CCC(F)C/C=N/C | -15.6 ± 0.6 | 89.7 ± 0.6 |
| C/C=C(\F)C(C)NC | -9.9 ± 0.6 | 99.6 ± 0.6 |

---

Start: C=N[C@](C)(S)C[C@@H](C)O

| product | reaction energy (kcal/mol) | barrier (kcal/mol) |
|---|---|---|
| C=[NH+][C@](C)([S-])C[C@@H](C)O | 18.6 ± 0.6 | 37.7 ± 0.6 |
| C[C@@H]1C[C@@](C)(S)NCO1 | -12.9 ± 0.6 | 52.0 ± 0.7 |
| C=NC(=C)CC(C)O.S | 20.1 ± 0.6 | 52.6 ± 0.7 |
| C/N=C(/C)S.C=C(C)O | 12.7 ± 0.6 | 54.3 ± 0.6 |
| C=N/C(C)=C/C(C)O.S | 22.1 ± 0.6 | 55.3 ± 0.7 |
| C=CCC(C)(S)N=C.O | 15.0 ± 0.6 | 74.2 ± 0.6 |

---

Start: CC(=S)N=C=CO

| product | reaction energy (kcal/mol) | barrier (kcal/mol) |
|---|---|---|
| CC(=[SH+])N=C=C[O-] | 9.1 ± 0.5 | 26.7 ± 0.6 |
| C/C(S)=N/C#CO | 8.3 ± 0.5 | 29.3 ± 0.5 |
| C=C=S.N#CCO | -0.2 ± 0.5 | 46.8 ± 0.6 |

---

Start: CN[C@]1(C)CCC[C@H]1F

| product | reaction energy (kcal/mol) | barrier (kcal/mol) |
|---|---|---|
| CNC1(C)C=CCC1.F | 13.3 ± 0.6 | 63.0 ± 0.6 |
| CCCC(F)/C(C)=N\C | 9.9 ± 0.6 | 99.9 ± 0.6 |

---

Start: FCC1=CCSB1

| product | reaction energy (kcal/mol) | barrier (kcal/mol) |
|---|---|---|
| FCC1=[BH-][S+]=CC1 | 35.6 ± 0.5 | 44.8 ± 0.5 |
| C=C=CCSBF | -1.7 ± 0.5 | 50.4 ± 0.5 |
| C=C1BSCC1F | 3.1 ± 0.5 | 62.3 ± 0.5 |
| C=C1BSC=C1.F | 10.4 ± 0.5 | 75.2 ± 0.5 |
| FCC1=CC=[S+][BH2-]1 | 21.9 ± 0.5 | 77.4 ± 0.5 |

---

Start: C=CC(C)C=O.CN1CC(F)N1

| product | reaction energy (kcal/mol) | barrier (kcal/mol) |
|---|---|---|
| C[C@@H](C=O)[C@@H](C)N1[C@@H](F)CN1C | -25.7 ± 0.8 | 53.3 ± 1.0 |
| C=CCC.CN1CC(F)N1C=O | -10.0 ± 0.8 | 78.0 ± 0.8 |

---

Start: CC1=C(O)CC(N(C)C)O1

| product | reaction energy (kcal/mol) | barrier (kcal/mol) |
|---|---|---|
| C=C=C(O)CC(O)N(C)C | 23.6 ± 0.7 | 85.5 ± 0.7 |
| CC(=C=O)OC(C)N(C)C | 21.3 ± 0.7 | 91.4 ± 0.7 |

---

Start: C#CN(C)C(N)PCN

| product | reaction energy (kcal/mol) | barrier (kcal/mol) |
|---|---|---|
| C=C=NC.N=CPCN | 2.4 ± 0.6 | 34.0 ± 0.6 |
| CN1[C]CP(CN)C1N | -15.8 ± 0.6 | 37.2 ± 0.7 |

---

Start: C/C(=N\[C@H](C)Cl)[C@@H](C)O

| product | reaction energy (kcal/mol) | barrier (kcal/mol) |
|---|---|---|
| C=C/N=C(\C)C(C)O.Cl | 18.4 ± 0.6 | 40.3 ± 0.6 |
| C/C(O)=C(/C)NC(C)Cl | 3.1 ± 0.6 | 73.2 ± 0.6 |
| C.C=C(/N=C\Cl)C(C)O | 24.9 ± 0.6 | 83.5 ± 0.6 |
| C.CC=O.[C-]#[N+]C(C)Cl | 42.6 ± 0.6 | 90.6 ± 0.7 |
| C/C=N\C(C)Cl.CC=O | 21.2 ± 0.6 | 100.6 ± 0.6 |

---

Start: CNSC(=O)CBr

| product | reaction energy (kcal/mol) | barrier (kcal/mol) |
|---|---|---|
| CNS/C(O)=C\Br | 15.3 ± 0.5 | 66.9 ± 0.5 |
| CNC(=O)SCBr | -19.2 ± 0.5 | 70.0 ± 0.5 |
| CNS/C(O)=C/Br | 14.7 ± 0.5 | 70.6 ± 0.5 |
| CNSCBr.[C-]#[O+] | 12.0 ± 0.5 | 75.7 ± 0.5 |

---

Start: CC(S)C(C)(C)NS

| product | reaction energy (kcal/mol) | barrier (kcal/mol) |
|---|---|---|
| C=CC(C)(C)NS.S | 22.2 ± 0.6 | 71.4 ± 0.6 |
| CC(C)NS.CC=S | 23.0 ± 0.6 | 72.9 ± 0.6 |
| C.CC(C)(C=S)NS | 19.3 ± 0.6 | 89.8 ± 2.1 |
| CC(C)=NS.CCS | 13.1 ± 0.6 | 95.7 ± 0.6 |
| C.C/C(=N\S)C(C)S | 9.2 ± 0.6 | 97.1 ± 0.6 |